Calculated reactions, lowest barriers found (electronic energies, gas phase; relative to the pair in contact; products in contact; ±3 kJ/mol)

COCCC(=O)SC.[OH-]
* O.[CH2-]OCCC(=O)SC, barrier 40 kJ/mol, ΔE = 39 kJ/mol
* CO.COCCC(=O)[S-], barrier 167 kJ/mol, ΔE = -180 kJ/mol